Calculated reactions, lowest barriers found (gas phase, electronic energies; products apart; closed-shell steps only; from a machine-learned potential)

{"reactant": "CC/C(Cl)=C(/C)S", "reactions_kcal_mol": [{"product": "CCC(Cl)C(C)=S", "reaction_energy": -1.4, "barrier": 50.6, "error": 0.5}, {"product": "C/C=C(/Cl)C(C)=S.[H][H]", "reaction_energy": 35.0, "barrier": 58.8, "error": 0.5, "type": "loss of hydrogen"}, {"product": "C.C=C(Cl)C(C)=S", "reaction_energy": 19.9, "barrier": 66.8, "error": 0.5, "type": "loss of methane"}, {"product": "C=C=C(Cl)CC.S", "reaction_energy": 36.8, "barrier": 86.9, "error": 0.5, "type": "loss of hydrogen sulfide"}, {"product": "C.CCC(Cl)=C=S", "reaction_energy": 27.4, "barrier": 102.7, "error": 0.5, "type": "loss of methane"}]}

{"reactant": "CN(CN)[C@@]1(F)C[C@@H]1O", "reactions_kcal_mol": [{"product": "C=N.CN[C@@]1(F)C[C@@H]1O", "reaction_energy": 20.0, "barrier": 64.3, "error": 0.6}, {"product": "C/C(O)=C(/F)N(C)CN", "reaction_energy": -14.6, "barrier": 73.2, "error": 0.7}]}

{"reactant": "CC(=C=S)C(O)[SiH3]", "reactions_kcal_mol": [{"product": "C[C@@]1(C=S)[SiH2][C@@H]1O", "reaction_energy": 4.6, "barrier": 31.4, "error": 0.5}, {"product": "C[C@@]1(C=S)[SiH2][C@H]1O", "reaction_energy": 5.4, "barrier": 33.6, "error": 0.5}, {"product": "C/C(=C\\O)C([SiH3])=S", "reaction_energy": -14.7, "barrier": 40.5, "error": 0.5, "type": "[1,3] shift of a group"}, {"product": "CC#CS.O=C[SiH3]", "reaction_energy": 32.9, "barrier": 41.8, "error": 0.5}, {"product": "CC1=C(S)OC1[SiH3]", "reaction_energy": 7.6, "barrier": 56.2, "error": 0.5}, {"product": "CC=C=S.O=C[SiH3]", "reaction_energy": 21.4, "barrier": 64.6, "error": 0.5}]}

{"reactant": "C=CC1CCCCC1=S", "reactions_kcal_mol": [{"product": "C1CCC2=C(C1)CCS2", "reaction_energy": -19.7, "barrier": 59.2, "error": 0.7}, {"product": "C=CC1CCCC=C1S", "reaction_energy": 1.7, "barrier": 60.0, "error": 0.6, "type": "[1,3] hydrogen shift"}, {"product": "C=CC1=C(S)CCCC1", "reaction_energy": -2.9, "barrier": 60.7, "error": 0.6, "type": "[1,3] hydrogen shift"}, {"product": "C=C/C=C(/S)CCC=C", "reaction_energy": 20.5, "barrier": 60.9, "error": 0.6}, {"product": "C1=C2SCCC2CCC1", "reaction_energy": -18.9, "barrier": 63.4, "error": 0.7}, {"product": "C=CCC(C=C)C(=C)S", "reaction_energy": 25.4, "barrier": 66.4, "error": 0.6}, {"product": "C=C/C=C/CCCC=S", "reaction_energy": 20.8, "barrier": 68.0, "error": 0.7}, {"product": "C=CCCC(=S)/C=C\\C", "reaction_energy": 19.8, "barrier": 73.2, "error": 2.1}]}

{"reactant": "C=C(C)C(C)(O)OC(C)=O", "reactions_kcal_mol": [{"product": "CC(=O)OC/C(C)=C(\\C)O", "reaction_energy": 3.3, "barrier": 38.4, "error": 0.4, "type": "[3,3] sigmatropic shift"}, {"product": "C=C(C)C(=C)O.CC(=O)O", "reaction_energy": 16.2, "barrier": 42.0, "error": 0.4, "type": "loss of acetic acid"}, {"product": "C=C(C)C(C)=O.CC(=O)O", "reaction_energy": 5.2, "barrier": 43.7, "error": 0.4, "type": "loss of acetic acid"}, {"product": "C=C(O)OC(C)(O)C(=C)C", "reaction_energy": 26.5, "barrier": 77.1, "error": 0.4, "type": "[1,3] hydrogen shift"}]}

{"reactant": "C[C@@H]1C(S)=C[C@@H]1F", "reactions_kcal_mol": [{"product": "C/C=C(S)\\C=C\\F", "reaction_energy": -4.6, "barrier": 33.7, "error": 0.5, "type": "ring opening"}, {"product": "C[C@@H]1C(=S)C[C@@H]1F", "reaction_energy": -4.7, "barrier": 53.8, "error": 0.5}, {"product": "CCC(F)C=C=S", "reaction_energy": -3.9, "barrier": 66.6, "error": 0.5}]}